Computed reactions, easiest found (gas phase, no zero-point energy; relative to separate molecules; ±0.04 eV)

reaction, barrier, reaction energy (eV)
C#C/C(O)=C\O.C=NC/C=C/C>>C=NC[C@@H]1C=C=C(O)[C@H](O)[C@H]1C  1.29  -0.98